Computed reactant, transition state and product (electronic energies, gas phase; ±0.03 eV)

C/C=N/N=C(\C)OC → C/C=N/N(C)C(C)=O ([1,3] shift of a group)

Reactant (Å):
C 2.8 1.9 0.3
C 1.6 1.3 -0.3
N 0.9 0.5 0.3
N -0.2 -0.0 -0.5
C -1.0 -0.8 0.2
C -0.8 -1.2 1.6
O -2.0 -1.3 -0.4
C -2.2 -1.0 -1.8
H 2.7 3.0 0.3
H 2.9 1.6 1.4
H 3.7 1.6 -0.2
H 1.4 1.4 -1.4
H -1.7 -1.8 1.9
H 0.1 -1.6 1.8
H -0.9 -0.3 2.3
H -3.1 -1.6 -2.1
H -2.3 0.0 -1.9
H -1.3 -1.4 -2.4

Transition state (Å), 2.36 eV above it:
C 2.6 1.8 0.2
C 1.4 1.1 -0.4
N 0.7 0.4 0.3
N -0.4 -0.2 -0.3
C -1.2 -1.0 0.4
C -1.0 -1.3 1.9
O -2.1 -1.5 -0.2
C -1.6 -0.5 -2.0
H 2.5 2.9 0.1
H 2.7 1.6 1.2
H 3.5 1.5 -0.4
H 1.2 1.3 -1.5
H -1.7 -2.0 2.2
H 0.0 -1.7 2.0
H -1.0 -0.4 2.4
H -2.5 -1.1 -2.2
H -1.7 0.5 -2.0
H -0.7 -0.9 -2.5

Product (Å), at -0.68 eV:
C 2.4 1.6 0.1
C 1.2 1.0 -0.5
N 0.4 0.2 0.2
N -0.6 -0.4 -0.4
C -1.4 -1.2 0.4
C -1.0 -1.3 1.8
O -2.4 -1.7 -0.1
C -1.0 -0.2 -1.8
H 2.3 2.7 0.1
H 2.4 1.4 1.2
H 3.3 1.4 -0.4
H 1.0 1.2 -1.6
H -1.7 -2.0 2.3
H 0.0 -1.7 1.9
H -1.0 -0.4 2.3
H -1.9 -0.7 -2.0
H -1.1 0.9 -2.0
H -0.1 -0.5 -2.4

Changing bonds at start, saddle and product (Å; atoms numbered as listed): O7–C8 1.43, 2.09, 2.74; N4–C8 2.60, 2.12, 1.44


C=C(N)CC#CN(C)C#CO → C=C=CN(C)C#CO.C=C=N

Reactant (Å):
C 3.7 0.7 -0.8
C 2.4 1.0 -0.7
N 1.9 1.9 0.2
C 1.4 0.5 -1.7
C 0.2 -0.1 -1.0
C -0.7 -0.5 -0.4
N -1.8 -1.1 0.2
C -2.9 -1.5 -0.6
C -2.0 -0.7 1.5
C -2.2 -0.5 2.7
O -2.5 -0.1 3.9
H 4.4 1.1 -0.1
H 4.0 0.1 -1.6
H 2.5 2.1 1.0
H 0.9 1.6 0.5
H 1.8 -0.2 -2.4
H 1.0 1.4 -2.3
H -2.6 -2.0 -1.5
H -3.5 -2.2 0.0
H -3.5 -0.7 -0.9
H -2.2 -0.7 4.5

Transition state (Å), 2.69 eV above it:
C 3.4 1.2 -1.2
C 2.3 0.9 -0.6
N 1.6 1.2 0.5
C 1.3 -0.0 -2.0
C 0.2 -0.4 -1.3
C -0.4 -0.3 -0.2
N -1.6 -0.7 0.4
C -2.7 -1.2 -0.4
C -1.9 -0.3 1.7
C -2.1 -0.1 2.8
O -2.4 0.3 4.1
H 4.1 1.9 -0.7
H 3.7 0.8 -2.2
H 2.0 0.7 1.3
H 0.3 0.5 0.4
H 2.0 -0.8 -2.2
H 1.2 0.8 -2.7
H -2.3 -1.9 -1.1
H -3.4 -1.7 0.2
H -3.2 -0.4 -1.0
H -2.1 -0.4 4.7

Product (Å), at 0.99 eV:
C 3.6 1.7 -1.0
C 3.2 1.2 0.1
N 2.7 0.9 1.2
C 0.9 -0.4 -2.2
C 0.3 -0.3 -1.1
C -0.3 -0.2 0.1
N -1.5 -0.8 0.5
C -2.3 -1.4 -0.6
C -2.2 -0.3 1.5
C -2.7 0.1 2.5
O -3.4 0.6 3.5
H 4.4 2.4 -1.0
H 3.1 1.4 -1.9
H 3.1 0.0 1.6
H 0.2 0.4 0.9
H 1.5 -1.3 -2.5
H 0.7 0.3 -3.0
H -1.7 -2.1 -1.1
H -3.2 -1.9 -0.1
H -2.7 -0.7 -1.3
H -3.3 0.1 4.3

Bond lengths, start to saddle to product (Å; atoms in order): C2–C4 1.51, 1.98, 3.70; N3–H15 1.01, 1.49, 2.57; C6–H15 2.92, 1.22, 1.08